Easiest reactions found, calculated (gas phase, no zero-point energy; products apart; closed-shell steps only; from a machine-learned potential)

# O=NOCOC(F)(F)F

| product | barrier (kJ/mol) | reaction energy (kJ/mol) |
|---|---|---|
| C=O.O=NOC(F)(F)F | 140 ± 3 | +81 ± 3 |
| N=O.O=COC(F)(F)F | 160 ± 3 | +14 ± 9 |
| C=O.O=C(F)F.O=NF | 167 ± 3 | +127 ± 3 |


# O=NOCCO

| product | barrier (kJ/mol) | reaction energy (kJ/mol) |
|---|---|---|
| N=O.O=CCO | 182 ± 2 | +49 ± 9 |
| C=CO.O=NO | 252 ± 2 | +53 ± 2 |
| ON1OCCO1 | 266 ± 2 | +136 ± 2 |
| C=CON=O.O | 306 ± 2 | +48 ± 2 |
| O=NC(O)CO | 337 ± 2 | -39 ± 2 |


# O=NOCc1ccc(C(F)(F)F)cc1

| product | barrier (kJ/mol) | reaction energy (kJ/mol) |
|---|---|---|
| N=O.O=Cc1ccc(C(F)(F)F)cc1 | 158 ± 4 | +38 ± 9 |
| C=C1C=CC(C(F)(F)F)=CC1ON=O | 250 ± 4 | +122 ± 4 |
| O=NC(O)c1ccc(C(F)(F)F)cc1 | 284 ± 10 | -41 ± 4 |


# O=NOCOc1ccccc1

| product | barrier (kJ/mol) | reaction energy (kJ/mol) |
|---|---|---|
| N=O.O=COc1ccccc1 | 159 ± 3 | +1 ± 9 |
| O=N[C@H]1C=CC=C2OCO[C@H]21 | 244 ± 9 | +86 ± 3 |
| O=NOC1OC12C=CCC=C2 | 398 ± 3 | +148 ± 3 |
| O=NOCOC1=CC=C=CC1 | 467 ± 4 | +318 ± 3 |


# O=NOCc1ccc(Cl)cc1

| product | barrier (kJ/mol) | reaction energy (kJ/mol) |
|---|---|---|
| N=O.O=Cc1ccc(Cl)cc1 | 159 ± 3 | +35 ± 9 |
| C=C1C=CC(Cl)=CC1ON=O | 241 ± 4 | +123 ± 3 |


# CP(C)CON=O

| product | barrier (kJ/mol) | reaction energy (kJ/mol) |
|---|---|---|
| CP(C)C=O.N=O | 170 ± 2 | +58 ± 2 |
| CP(CO)CN=O | 257 ± 2 | -8 ± 2 |
| CP(C)C(O)N=O | 302 ± 9 | -40 ± 2 |


# CS(=O)(=O)CON=O

| product | barrier (kJ/mol) | reaction energy (kJ/mol) |
|---|---|---|
| CS(=O)(=O)C=O.N=O | 167 ± 2 | +74 ± 2 |
| CS(=O)(O)=CON=O | 260 ± 3 | +204 ± 2 |
| O=NCS(=O)(=O)CO | 261 ± 2 | +9 ± 2 |
| C=S(=O)(O)CON=O | 268 ± 2 | +192 ± 2 |
| CS1(=O)(ON=O)CO1 | 304 ± 2 | +255 ± 3 |


# C=CCON=O

| product | barrier (kJ/mol) | reaction energy (kJ/mol) |
|---|---|---|
| C=CC=O.N=O | 159 ± 2 | +39 ± 9 |
| O=CCCN=O | 227 ± 9 | -72 ± 2 |
| C=CN=O.C=O | 233 ± 2 | +53 ± 2 |
| O=NOC1CC1 | 271 ± 2 | +26 ± 2 |
| O=N/C=C\CO | 271 ± 2 | -26 ± 2 |